Computed reactions and their energies (gas phase, no zero-point energy; products apart; closed-shell steps only; ±0.6 kcal/mol)

CC/C=C(C)/C(F)=C(\F)CCl
  CC[C@H]1C(C)=C(F)[C@]1(F)CCl   energy change -1.9 kcal/mol  (ring closure (ring of 4))
  C/C=C\C(C)=C=C(F)CCl.F   energy change 22.2 kcal/mol  (loss of hydrogen fluoride)

* * *

C=C(C)CC(=N)OC
  C=C(C)C.COC#N   energy change 28.2 kcal/mol
  C=C(C)CC(=O)NC   energy change -16.7 kcal/mol  ([1,3] shift of a group)
  C=C(C)CC#N.CO   energy change 13.3 kcal/mol  (loss of methanol)
  C=C(C)C=C=N.CO   energy change 35.9 kcal/mol  (loss of methanol)
  COC1=NC(C)(C)C1   energy change 6.6 kcal/mol
  COC1=NCC(C)C1   energy change -10.7 kcal/mol
  CC1(C)COC(=N)C1   energy change -18.4 kcal/mol

* * *

CC[C@H]([SiH2]C)[C@@H](C)NC
  C/C=C\CC.CN[SiH2]C   energy change 4.5 kcal/mol
  C=CC(CC)[SiH2]C.CN   energy change 18.8 kcal/mol  (loss of methylamine)
  C.CCC(=[SiH2])C(C)NC   energy change 46.6 kcal/mol  (loss of methane)
  C=C.CNC(C)C[SiH2]C   energy change 23.5 kcal/mol  (loss of ethylene)

* * *

N=C(CCO)OCC(F)(F)F
  C=C(N)OCC(F)(F)F.C=O   energy change 31.2 kcal/mol  (loss of formaldehyde)
  N#CCCO.OCC(F)(F)F   energy change 10.3 kcal/mol
  C=CC(=N)OCC(F)(F)F.O   energy change 11.5 kcal/mol  (loss of water)
  N=C1CCO1.OCC(F)(F)F   energy change 24.4 kcal/mol
  N=C=CCO.OCC(F)(F)F   energy change 37.2 kcal/mol
  F.N=C(CCO)OC=C(F)F   energy change 35.0 kcal/mol  (loss of hydrogen fluoride)
  N=C(CCO)OC(F)(F)CF   energy change 8.1 kcal/mol
  C=O.CC(=N)OCC(F)(F)F   energy change 18.1 kcal/mol  (loss of formaldehyde)